Isomers by computed energy, kcal/mol (electronic energies, gas phase; best shapes found)

CCC1=CNCC1(C)O  0.0
C/C=C1\CNCC1(C)O  5.1 ± 0.6
CC/C=C/NCC(C)=O  5.2 ± 0.6
C/C=C1/CNCC1(C)O  6.7 ± 0.6
C=C1CNCC1(O)CC  7.7 ± 0.6
CC[C@]12CNC[C@@]1(C)O2  10.2 ± 0.6
C=C1CNCC1(C)OC  20.8 ± 0.6
C=NC[C@@]1(C)O[C@@H]1CC  28.7 ± 0.6

CC1=C(C)NC(C)C1  0.0
C=CCC(C)C(C)=N  13.1 ± 0.6
C=CC/C(C)=C(/C)N  16.5 ± 0.6

CO/N=C1\CCON1  0.0
C=C/C(=N\OC)NO  8.0 ± 0.6
C=C/C(=N\O)NOC  9.4 ± 0.6

C/C(Cl)=C(C=S)\C=C/NC=N  0.0
CC1(Cl)NCNC=CC1=C=S  2.9 ± 0.9
C/C(Cl)=N/CNCC=C=C=S  28.4 ± 0.9
CC1(Cl)[NH2+]C[N-]C=CC1=C=S  43.4 ± 0.9

CC(O)(C(=O)O)C(O)O  0.0
CC(O)(C=O)C(O)(O)O  14.0 ± 0.4
C[C@]1(O)[C@H](O)OC1(O)O  24.6 ± 0.4

CCC(=O)C(F)=S  0.0
O=C(S)C1(F)CC1  4.5 ± 0.5
CCC1(F)SC1=O  5.2 ± 0.5
O=C1CCC1(F)S  6.4 ± 0.5
OC1=CCC1(F)S  20.2 ± 0.5
O[C@]12CC[C@@]1(F)S2  21.3 ± 0.5